Easiest reactions found, calculated (electronic energies, gas phase; products apart; ±3 kJ/mol)

C/C(=C(/[SiH3])Cl)N(N)C(N)N

| product | reaction energy (kJ/mol) | barrier (kJ/mol) | kind |
|---|---|---|---|
| C/C(=N\N)C([SiH3])Cl.N=CN | 3 | 144 |  |
| C/C(=C\Cl)N(N)C(N)N[SiH3] | -36 | 208 |  |
| C/C(=C(/[SiH3])Cl)N(N)C=N.N | 21 | 224 | loss of ammonia |